Addition, calculated reaction energy and barrier (electronic energies, gas phase; relative to separate molecules; closed-shell steps only; ±0.8 kcal/mol)

reaction energy, barrier in kcal/mol
C=C(Cl)C(=N)O.CC=C=NCN>>CC=C=NCNC/C(Cl)=C(/N)O  -11.3  54.5
CCOC1=NC1.CNC#CO>>CCOC1(C(=C=O)NC)CN1  -57.7  1.7
BC(C)OC=C.CNC#CPC>>C=COC(C)[BH2-]C(/C=P\C)=[NH+]/C  -43.7  44.2
BrC1C=NC1.C=C1C=C(C)N1>>CC1=C[C@@](C)([C@H]2N=C[C@@H]2Br)N1  -30.3  36.5
O=Cc1ccco1.SC(Cl)CCl>>O=C[C@@H]1OC=C[C@H]1S[C@@H](Cl)CCl  -0.7  46.4
C[BH-](Cl)C(N)=[NH2+].NC1=CC1O>>C[B-](Cl)(C(N)N)C1C(=[NH2+])C1O  -12.3  16.0
O=C=C=C=S.ON1C=CN1>>O=C(C#C[S-])C1C=[NH+]N1O  +11.1  17.3
C=NPCCN.O=CN1CCC1>>NCC/P=N/COCN1CCC1  +7.8  38.4
BC(=C)C1=CC1.CCC(Cl)C=N>>BC(=C)C1([C@@H](N)[C@H](Cl)CC)C=C1  -17.1  34.7
C=C1CCC1=O.FC1CCNN1>>O=C1CC[C@@H]1CN1NCC[C@H]1F  -21.3  76.5
NOC(Cl)CF.O=C=C1CC=N1>>O=C(NOC(Cl)CF)C1=NCC1  -44.7  54.5
C=C(Cl)C(=N)O.CC=C=NCN>>C=C(Cl)/C(O)=N/C(=C/C)NCN  -24.4  55.0
C=CC(=C)SN.O=NC1C=C1O>>C=C(CC[C@@H]1C(=O)[C@@H]1N=O)SN  -40.1  30.3
C/C=C/C(=N)S.CC(=C=N)CO>>CC[C@@H](C(=N)S)[C@@](C)(C#N)CO  -45.6  21.2
C#CC/C=C\O.O=NSCBr>>C#CCC(C=O)N(O)SCBr  -17.2  18.4